Ring closure (ring of 4), calculated (gas phase, electronic energies; closed-shell steps only; machine-learned potential)

(barrier, reaction energy; kcal/mol)
- C=C/C(Br)=C(\F)C(F)=S → FC(=S)C1(F)CC=C1Br: 45 ± 1, 5 ± 1
- C=N/C(C)=C/ON → CC1=NCC1ON: 30 ± 1, 1 ± 1
- C=C(N=C=O)C(O)=C=O → O=C=C(O)C1=NC(=O)C1: 36 ± 1, 11 ± 1
- CC1=CC(=O)COC1 → CC12C=C(COC1)O2: 90 ± 1, 72 ± 1
- C#CC(C)(C)/C=N/C=C → C#CC(C)(C)C1CC=N1: 39 ± 1, 6 ± 1
- C=C1C=NC=CC1 → C1=NC=C2CC1C2: 73 ± 1, 68 ± 1
- CNSC=C=S → C[NH+]1SC=C1[S-]: 15 ± 1, 12 ± 1
- C=C/C(Br)=C(\F)C(F)=S → C=CC1(Br)SC(F)=C1F: 38 ± 2, 14 ± 1
- CC/C=C/C(Cl)=C/P → CC[C@@H]1C=C(Cl)[C@H]1P: 42 ± 1, 10 ± 1
- C=C(NS)/C(N)=C/CN → NCC1CC(NS)=C1N: 44 ± 1, 10 ± 1
- C=C=C(C)/N=C(\N)CCC → C=C1C(C)=NC1(N)CCC: 45 ± 1, -3 ± 1
- C=C=C(C=C)C(F)CN → C=C1CC=C1C(F)CN: 38 ± 1, -4 ± 1